Isomers, calculated energies in kJ/mol (gas phase, electronic energies; best shapes found; from a machine-learned potential)

| isomer | energy |
|---|---|
| CCCC(=O)CCCl | 0 |
| CCC(C=O)CCCl | 31 ± 2 |
| CC/C(=C/O)CCCl | 53 ± 2 |

| isomer | energy |
|---|---|
| Cc1ccc(CC(C=O)C=O)cc1 | 0 |
| CC1=C[C@@H]2C(=C[C@H](C=O)[C@@H]2O)C=C1 | 78 ± 2 |
| CC1=CCC2(C=C1)CC(C=O)=CO2 | 85 ± 2 |
| C=C1C=CC(C)=CC1O/C=C/C=O | 169 ± 2 |
| CC1=C[C@@H]2C3=C[C@H]1O[C@H]2[C@@H](C=O)C3 | 183 ± 2 |
| CC1=C[C@@H]2O[C@H]3[C@@H](C=O)CC2=C[C@@H]13 | 306 ± 3 |

| isomer | energy |
|---|---|
| C/C=C1/C[C@@H](N)C[C@@H]1O | 0 |
| C/C=C(\C=O)CC(C)N | 13 ± 3 |
| CC[C@@]12C[C@@H](N)C[C@@H]1O2 | 26 ± 3 |
| C=C(CC)C(O)CC=N | 56 ± 3 |

| isomer | energy |
|---|---|
| C1=CCSC=C1 | 0 |
| C1=C[C@@H]2S[C@@H]2C1 | 13 ± 2 |
| C=C/C=C\C=S | 67 ± 2 |
| C1=CCC=[S+][CH-]1 | 114 ± 2 |

| isomer | energy |
|---|---|
| CC(=O)OCC(=O)OO | 0 |
| CC(=O)OCC1(O)OO1 | 67 ± 2 |
| CC(=O)O/C=C(/O)OO | 108 ± 2 |
| C=C(O)OCC(=O)OO | 117 ± 2 |
| CC1(O)OC=C(OO)O1 | 148 ± 2 |

| isomer | energy |
|---|---|
| COC(=O)C(C=O)CCC#N | 0 |
| COC(=O)C1=COC(=N)CC1 | 0 |
| COC(=O)/C(=C/O)CCC#N | 6 ± 3 |
| COC(=O)C(C=O)CC=C=N | 118 ± 3 |
| CO[C@@]1(O)N=C=CC[C@@H]1C=O | 262 ± 3 |